Loss of ammonia, calculated reaction energy and barrier (electronic energies, gas phase; products apart; closed-shell steps only)

(reaction energy, barrier; kcal/mol)
N=C=NCN>>C=NC#N.N  14.4 ± 0.3  36.7 ± 0.3
CC[C@H](Cl)[C@](C)(N)O>>CCC(Cl)C(C)=O.N  10.4 ± 0.6  45.6 ± 0.6
CO[C@](N)(Cl)[C@@H](N)CS>>COC(N)(Cl)/C=C/S.N  18.8 ± 0.6  68.0 ± 0.6
C#C[C@H](F)[C@H](C)[C@@](C)(N)CF>>C#C[C@H](F)[C@H](C)C(=C)CF.N  17.1 ± 0.8  74.2 ± 0.8
C[C@H]([C@H](P)ON)N(C)N>>C/N=C(/C)C(P)ON.N  -11.4 ± 0.6  75.6 ± 0.7
CCC(F)N(N)CO>>C[C@H]1[C@H](F)N1CO.N  13.1 ± 0.6  83.5 ± 2.1